Computed reactions and their energies (electronic energies, gas phase; products in contact; ±0.5 kcal/mol)

reaction, reaction energy (kcal/mol)
OC(=[OH+])CC(F)F -> OC(O)(F)C[CH+]F | 43.9
OC(=[OH+])CC(F)F -> O=C([OH2+])CC(F)F | 20.0
OC(=[OH+])CC(F)F -> O.[O+]#CCC(F)F | 20.6
OC(=[OH+])CC(F)F -> F.OC(=[OH+])/C=C\F | 5.8
OC(=[OH+])CC(F)F -> C=C(O)[OH+]C(F)F | 50.9